Substituent effects on [R]C=C with ozone ([3+2] cycloaddition), calculated (electronic energies, gas phase; relative to separate molecules; lowest routes found; from a machine-learned potential)

R = mercapto: C=CS.O=[O+][O-] → SC1COOO1

barrier, kJ/mol
C=CS.O=[O+][O-] → SC1COOO1: 11 ± 2
C=CO.O=[O+][O-] → OC1COOO1: 12 ± 1
C=CC(N)=O.O=[O+][O-] → NC(=O)C1COOO1: 12 ± 3
C=CCN.O=[O+][O-] → NCC1COOO1: 12 ± 2
C=CC(C)(C)C.O=[O+][O-] → CC(C)(C)C1COOO1: 13 ± 2
C=C.O=[O+][O-] → C1COOO1: 17 ± 1
C=CB(O)O.O=[O+][O-] → OB(O)C1COOO1: 18 ± 2
C=CC=O.O=[O+][O-] → O=CC1COOO1: 18 ± 2
C=COC(F)(F)F.O=[O+][O-] → FC(F)(F)OC1COOO1: 19 ± 3
C=CS(C)(=O)=O.O=[O+][O-] → CS(=O)(=O)C1COOO1: 22 ± 3